Easiest reactions found, calculated (gas phase, electronic energies; reactants and products apart; closed-shell steps only)

{"reactant": "CC(C)=NNC(F)CF", "reactions_kcal_mol": [{"product": "CC(C)=N/N=C\\CF.F", "reaction_energy": 10.9, "barrier": 42.3, "error": 0.6, "type": "loss of hydrogen fluoride"}, {"product": "CC(C)=N/N=C/CF.F", "reaction_energy": 10.8, "barrier": 53.6, "error": 0.6, "type": "loss of hydrogen fluoride"}, {"product": "CC(C)N=N.F/C=C\\F", "reaction_energy": 37.9, "barrier": 76.7, "error": 0.6}, {"product": "CC(C)=N/N=C\\F.CF", "reaction_energy": 21.1, "barrier": 106.1, "error": 0.6, "type": "loss of fluoromethane"}]}
{"reactant": "CO[C@@H](O)CC[C@@H](C)N", "reactions_kcal_mol": [{"product": "CC(N)CCC=O.CO", "reaction_energy": 14.1, "barrier": 46.1, "error": 0.6, "type": "loss of methanol"}, {"product": "CC=N.CCC(O)OC", "reaction_energy": 17.2, "barrier": 102.3, "error": 0.7}]}
{"reactant": "C/C(=N/CC(C)N)ON", "reactions_kcal_mol": [{"product": "C=NC(C)ON.CC=N", "reaction_energy": 27.7, "barrier": 61.1, "error": 0.6}, {"product": "C=CN.C=NC(C)ON", "reaction_energy": 30.7, "barrier": 65.8, "error": 0.6}, {"product": "C=C(NCC(C)N)ON", "reaction_energy": 10.0, "barrier": 67.1, "error": 0.6, "type": "[1,3] hydrogen shift"}, {"product": "C=CC/N=C(/C)ON.N", "reaction_energy": 17.9, "barrier": 78.1, "error": 0.6, "type": "loss of ammonia"}]}
{"reactant": "O=C1CSC1O.OC(F)C=S", "reactions_kcal_mol": [{"product": "O[C@@H](F)CSOC1=CS[C@@H]1O", "reaction_energy": 8.5, "barrier": 37.8, "error": 0.8, "type": "addition"}, {"product": "O[C@@H]1SC[C@]1(O)O[C@H](F)C=S", "reaction_energy": -8.7, "barrier": 39.2, "error": 0.8, "type": "addition"}, {"product": "O=CCSC=O.OC(F)C=S", "reaction_energy": -5.8, "barrier": 64.2, "error": 0.8}]}
{"reactant": "C=CC(F)C(=C)CC", "reactions_kcal_mol": [{"product": "CC[C@@]12CC[C@@H]1[C@@H]2F", "reaction_energy": 10.4, "barrier": 53.4, "error": 0.6}, {"product": "C/C=C1\\CCCC1F", "reaction_energy": -19.8, "barrier": 64.3, "error": 2.1}, {"product": "C=C=CC(=C)CC.F", "reaction_energy": 19.0, "barrier": 69.1, "error": 0.6, "type": "loss of hydrogen fluoride"}, {"product": "C=C(CC)C1(F)CC1", "reaction_energy": 5.5, "barrier": 69.3, "error": 0.6}, {"product": "CCC1=CCCC1F", "reaction_energy": -21.8, "barrier": 104.3, "error": 0.7}]}
{"reactant": "CC(C)(C)/[NH+]=C/c1ccccc1", "reactions_kcal_mol": [{"product": "CC1(C)C[NH+]1/C=C1/C=CC=CC1", "reaction_energy": 51.7, "barrier": 82.5, "error": 1.0}, {"product": "C[NH+]1C(c2ccccc2)C1(C)C", "reaction_energy": 19.9, "barrier": 99.6, "error": 2.2}]}
{"reactant": "CC1CC(=S)C1.ClC1=NOCO1", "reactions_kcal_mol": [{"product": "C[C@@H]1C=C(S[C@@]2(Cl)NOCO2)C1", "reaction_energy": -4.7, "barrier": 32.4, "error": 0.8, "type": "addition"}]}
{"reactant": "C[SiH](C)CN.OC/C=C/[SiH3]", "reactions_kcal_mol": [{"product": "C[SiH](C)CN[SiH2]/C=C/CO.[H][H]", "reaction_energy": -8.4, "barrier": 40.2, "error": 0.7}, {"product": "C[SiH](C)CNC([SiH3])CCO", "reaction_energy": -16.8, "barrier": 50.5, "error": 0.7, "type": "addition"}, {"product": "C[Si](C)(CN)C([SiH3])CCO", "reaction_energy": -31.9, "barrier": 51.0, "error": 0.7, "type": "addition"}, {"product": "C[Si](C)(O)CN.[SiH3]C1CC1", "reaction_energy": -39.9, "barrier": 53.5, "error": 0.8}, {"product": "C[Si@@H](CN)C[C@H](CO)C[SiH3]", "reaction_energy": -19.7, "barrier": 82.6, "error": 0.7, "type": "addition"}]}